Calculated reaction energies (gas phase, electronic energies; products apart; closed-shell steps only)

reaction, reaction energy (kcal/mol)
CP(C)c1ccncn1 -> CP1CC12C=CNC=N2 | +25.7 ± 0.6
CP(C)c1ccncn1 -> C=[P+](C)C1=NC[N-]C=C1 | +78.2 ± 2.1
Nc1ccnc([SiH3])n1 -> N=c1ccnc([SiH3])[nH]1 | +11.0 ± 0.6
Nc1ccnc([SiH3])n1 -> NC1=NC(=[SiH2])NC=C1 | +33.8 ± 0.6
Nc1ccnc([SiH3])n1 -> [NH2+]=c1ccn([SiH2-])cn1 | +19.4 ± 0.6
Nc1ccnc([SiH3])n1 -> N=C1CC=NC([SiH3])=N1 | +30.0 ± 0.6
Nc1ccnc([SiH3])n1 -> N=c1cc[nH]c([SiH3])n1 | +15.8 ± 0.6
Nc1ccnc([SiH3])n1 -> NC1=CCN=C2[SiH2]N12 | +41.9 ± 0.6
Nc1ccnc([SiH3])n1 -> N=C=N[SiH3].[C-]#[N+]C=C | +49.2 ± 0.6
FC(F)(F)Oc1ncccn1 -> Fc1ncccn1.O=C(F)F | +8.1 ± 0.8
FC(F)(F)Oc1ncccn1 -> O=c1ncccn1C(F)(F)F | +4.7 ± 0.8
FC(F)(F)Oc1ncccn1 -> FC(F)(F)Oc1ncc[c-][nH+]1 | +44.4 ± 0.8
FC(F)(F)Oc1ncccn1 -> FC(F)(F)OC1=NC=C=CN1 | +62.2 ± 0.8
c1cncnc1 -> [C-]#[N+]/C=C\C=N | +44.8 ± 0.4
c1cncnc1 -> C1=N[C@H]2[C@@H]3[C@H]2N13 | +76.5 ± 0.4
c1cncnc1 -> [C]1N=CCC=N1 | +77.2 ± 0.4
c1cncnc1 -> C1=CN=CNC=1 | +59.1 ± 0.5
COc1nccc(Cl)n1 -> Cn1c(Cl)ccnc1=O | -1.6 ± 0.6
COc1nccc(Cl)n1 -> ClC1=NC2(CO2)N=CC1 | +38.0 ± 0.6
COc1nccc(Cl)n1 -> COC1(Cl)N=C=CC=N1 | +74.5 ± 0.6
COc1nccc(Cl)n1 -> COC1=NC(Cl)=C=CN1 | +55.9 ± 0.7
O=Cc1ccncn1 -> [O-]/C=C1\C=CN=C=[NH+]1 | +52.8 ± 0.6
O=Cc1ccncn1 -> [O-]/C=C1/C=CN=C=[NH+]1 | +49.9 ± 0.6
CC(=O)Oc1nccc(S(C)=O)n1 -> [CH2-][S+](O)c1ccnc(OC(C)=O)n1 | +30.6 ± 0.9
CC(=O)Cc1ccnc(C(C)C)n1 -> C=C(O)Cc1ccnc(C(C)C)n1 | +11.9 ± 0.9